Calculated reactions, lowest barriers found (electronic energies, gas phase; reactants and products apart; from a machine-learned potential)

reactant: CCC(C)(OC)/C(N)=C1/CO1
product: C=C([O-])C(=[NH2+])C(C)(CC)OC
barrier: 108 ± 9 kJ/mol
reaction energy: -75 ± 3 kJ/mol

reactant: CCC(C)(OC)/C(N)=C1/CO1
product: C=C1O[C@@]1(N)[C@](C)(CC)OC
barrier: 120 ± 9 kJ/mol
reaction energy: -37 ± 3 kJ/mol

reactant: CCC(C)(OC)/C(N)=C1/CO1
product: C=O.CC/C(C)=C(\N)C1CO1
barrier: 197 ± 3 kJ/mol
reaction energy: -3 ± 3 kJ/mol

reactant: CC1=C(C)OCCNC1
product: C=CNCC(C)C(C)=O
barrier: 217 ± 3 kJ/mol
reaction energy: -38 ± 3 kJ/mol

reactant: CC1=C(C)OCCNC1
product: C=C(C)C(C)OCC=N
barrier: 270 ± 3 kJ/mol
reaction energy: 36 ± 3 kJ/mol

reactant: CC1=C(C)OCCNC1
product: C=C(C)C(=C)OCCN
barrier: 337 ± 3 kJ/mol
reaction energy: 29 ± 3 kJ/mol

reactant: CC1=C(C)OCCNC1
product: C=NCCO/C(C)=C/C
barrier: 400 ± 9 kJ/mol
reaction energy: 55 ± 3 kJ/mol

reactant: CC1=C(C)OCCNC1
product: C[C@@H]1CN[C@@H]2CO[C@]12C
barrier: 413 ± 3 kJ/mol
reaction energy: -11 ± 3 kJ/mol

reactant: CC1=C(C)OCCNC1
product: C=NC/C(C)=C(/C)OC
barrier: 451 ± 3 kJ/mol
reaction energy: 72 ± 3 kJ/mol

reactant: N[C@@H]1C2=NC(=O)[C@@H]1CS2
product: C=CC(N)C(=S)N=C=O
barrier: 118 ± 3 kJ/mol
reaction energy: -142 ± 3 kJ/mol

reactant: N[C@@H]1C2=NC(=O)[C@@H]1CS2
product: [C-]#[N+]C(=O)C(C=N)CS
barrier: 155 ± 9 kJ/mol
reaction energy: -54 ± 3 kJ/mol

reactant: N[C@@H]1C2=NC(=O)[C@@H]1CS2
product: [NH3+]/C=C1/N=C([O-])C=CS1
barrier: 188 ± 3 kJ/mol
reaction energy: -16 ± 3 kJ/mol

reactant: N[C@@H]1C2=NC(=O)[C@@H]1CS2
product: N[C@@H]1[C@]23N=C(O)[C@]12CS3
barrier: 304 ± 3 kJ/mol
reaction energy: 111 ± 3 kJ/mol

reactant: NC1(O)CC1=C=C(F)F
product: C=C(C=C(F)F)C(N)=O
barrier: 73 ± 3 kJ/mol
reaction energy: -278 ± 3 kJ/mol

reactant: NC1(O)CC1=C=C(F)F
product: C=C(C=C(F)F)C(=N)O
barrier: 92 ± 3 kJ/mol
reaction energy: -223 ± 3 kJ/mol

reactant: NC1(O)CC1=C=C(F)F
product: NC(=O)CC#CC(F)F
barrier: 97 ± 3 kJ/mol
reaction energy: -226 ± 3 kJ/mol

reactant: NC1(O)CC1=C=C(F)F
product: N=C1CC1=C=C(F)F.O
barrier: 273 ± 3 kJ/mol
reaction energy: 91 ± 3 kJ/mol

reactant: CC(CCl)C(O)(O)ON
product: CC(CCl)C(=O)O.[NH3+][O-]
barrier: 92 ± 3 kJ/mol
reaction energy: 118 ± 3 kJ/mol

reactant: CC(CCl)C(O)(O)ON
product: CC(CCl)C(=O)O.NO
barrier: 184 ± 3 kJ/mol
reaction energy: 15 ± 3 kJ/mol

reactant: CC(CCl)C(O)(O)ON
product: CC(CCl)C(=O)ON.O
barrier: 208 ± 3 kJ/mol
reaction energy: 5 ± 3 kJ/mol

reactant: CC(CCl)C(O)(O)ON
product: C=C(C)C(O)(O)ON.Cl
barrier: 276 ± 3 kJ/mol
reaction energy: 83 ± 3 kJ/mol

reactant: CC(CCl)C(O)(O)ON
product: CCCCl.NOC(=O)O
barrier: 349 ± 3 kJ/mol
reaction energy: 6 ± 3 kJ/mol

reactant: CC#CN1C(F)CC1(O)O
product: CC=C=NC(F)CC(=O)O
barrier: 93 ± 3 kJ/mol
reaction energy: -139 ± 3 kJ/mol

reactant: CC#CN1C(F)CC1(O)O
product: CC#CNC(F)CC(=O)O
barrier: 138 ± 3 kJ/mol
reaction energy: -105 ± 3 kJ/mol

reactant: CC#CN1C(F)CC1(O)O
product: CC#CN(C(=O)O)C(C)F
barrier: 263 ± 3 kJ/mol
reaction energy: -121 ± 3 kJ/mol

reactant: CC#CN1C(F)CC1(O)O
product: CC#CN1C(O)=CC1F.O
barrier: 308 ± 3 kJ/mol
reaction energy: 133 ± 3 kJ/mol

reactant: C=C1COC1F.OC/C=C1/CN1
product: C[C@@]1([C@@H](CO)C2=NC2)CO[C@H]1F
barrier: 109 ± 4 kJ/mol
reaction energy: -155 ± 4 kJ/mol

reactant: C=C1COC1F.OC/C=C1/CN1
product: OC[C@@H](C[C@@H]1CO[C@@H]1F)C1=NC1
barrier: 163 ± 9 kJ/mol
reaction energy: -147 ± 4 kJ/mol

reactant: C[C@@H]1CN[C@@H]1Cl
product: CC1C=NC1.Cl
barrier: 107 ± 2 kJ/mol
reaction energy: 78 ± 2 kJ/mol

reactant: C[C@@H]1CN[C@@H]1Cl
product: C/C=C/NCCl
barrier: 227 ± 2 kJ/mol
reaction energy: -22 ± 2 kJ/mol

reactant: C[C@@H]1CN[C@@H]1Cl
product: CC1=CNC1.Cl
barrier: 336 ± 2 kJ/mol
reaction energy: 106 ± 2 kJ/mol